Loss of propene, calculated reaction energy (electronic energies, gas phase; products apart; closed-shell steps only)

(reaction energy; kcal/mol)
C=CC[C@@H](C)O[C@H](S)[C@H](C)Cl | C=CC.C=CO[C@H](S)[C@H](C)Cl | 26.6 ± 0.8
CC(=O)C(=C=O)C(C)C | C=CC.CC(=O)C#CO | 63.2 ± 0.4
CC#CC(C)(OCCl)C(C)C | C=CC.CC=C=C(C)OCCl | 27.8 ± 0.8
CC/C(C)=N\SC(C)C | C=CC.CCC(C)N=S | 47.0 ± 2.1
C[BH2-]O/C(CC(C)C)=[S+]\C | C=C([OH+][BH2-]C)SC.C=CC | 49.7 ± 0.7
CCCOC#CN(O)C(C)C | C=CC.CCCOC=C=NO | 1.1 ± 0.8
CC(C)NCCNN | C=CC.NCCNN | 20.3 ± 0.6
CCCOC#CN(O)C(C)C | C=CC.CC(C)N(O)C=C=O | -13.1 ± 0.8
C#CC(N)(OC)C(C)C | C=C=C(N)OC.C=CC | 22.4 ± 0.6